Isomers by computed energy, kcal/mol (gas phase, electronic energies; best shapes found; ±0.6 kcal/mol)

C=C1BC(C)C1=C  0
BC(=C)CC#CC  10
BC(=C)CC=C=C  12
BC1(C)CC1=C=C  25

C=C/C=C/C(C)=O  0
C=CCC1CC1=O  32
C1=C2OCCCC12  54
C=CCOC1=CC1  64

C=C=C[SiH2]Cl  0
C#CC[SiH2]Cl  3
Cl/C=C1/C[SiH2]1  45

CC(C)(O)C1=NCCC1  0
C=C1N[C@H](C)C[C@]1(C)O  7
C=C/N=C(\C)C(C)(C)O  17
C=C(/N=C\C)C(C)(C)O  22
C/C=N\[C@]1(C)C[C@@]1(C)O  34

C1C[C@H]2CS[C@H](N2)O1  0
OCCC1CSC=N1  1
SCC1CCOC=N1  3
C=C(CCO)NC=S  12
C/C(CCO)=N\C=S  14
N=CSC/C=C/CO  21
OCCC/C=N\C=S  22
OCCC1CS[C]N1  28
OCC[C-]1CSC=[NH+]1  40

COCC#[O+]  0
C/[O+]=C/C=O  9
C[O+]=C=CO  32
[CH]O/C=[O+]/C  63

CC1=COCCC1O  0
C/C(C=O)=C\CCO  3
C[C@H](C=O)[C@H]1CCO1  16
C/C(=C\O)C1CCO1  23

NCCNC(=O)CCCl  0
NCC/N=C(/O)CCCl  16
NCCN/C(O)=C\CCl  24
NCC[NH2+]/C([O-])=C/CCl  38

C=C(C(C)=S)/C(C)=N/C  0
CC(=S)C1=C(C)N(C)C1  6
C/C(S)=C1\CN2CC12C  21
C=C1/C(=C(/C)[S-])C[NH+]1C  36

C=CC[SiH](C)C[SiH2]O  0
C=CCC[SiH](O)C[SiH3]  11
OC[SiH]1CCC[SiH2]C1  24
O[C@H]1CCC[Si@H]1C[SiH3]  34
C[C@H]1C[Si@H](C[SiH3])CO1  38
[SiH3]C[SiH]1CCCOC1  40
C=CC[SiH](CO)C[SiH3]  49